Calculated relative energies of isomers, kJ/mol (gas phase, electronic energies; best shapes found)

C[C@@H]1C=C(C=O)[C@@H](O)O1  0
CC(O)C=C(C=O)C=O  23 ± 2
C[C@@H]1O[C@H]1C(C=O)C=O  93 ± 2
C[C@@H](O)[C@H]1OC=C1C=O  98 ± 2

---

N#CC1(CN)CCC(S)=C1Cl  0
N#C[C@@]1(CN)CCC(=S)[C@@H]1Cl  11 ± 3
N=C1[C@@]2(CN)CCC(=S)[C@@]12Cl  146 ± 3

---

CNC(=O)NC  0
CNC(=N)OC  80 ± 2
C/N=C(/N)OC  107 ± 2
CNC1(N)CO1  171 ± 2

---

CC=C=COC(C)C  0
C#CC(C)OC(C)C  15 ± 1
CC(C)OC=C1CC1  26 ± 1